Easiest reactions found, calculated (gas phase, no zero-point energy; relative to separate molecules; from a machine-learned potential, ±4 kJ/mol)

{"reactant": "C=C(CC)CN.CC/C(F)=C\\S", "reactions_kj_mol": [{"product": "CC[C@](C)(CN)[C@@](F)(C=S)CC", "barrier": 96, "reaction_energy": -82, "type": "addition"}, {"product": "CC/C(F)=C(\\S)C(C)(CC)CN", "barrier": 328, "reaction_energy": -94, "type": "addition"}]}